Computed reactions, easiest found (electronic energies, gas phase; relative to separate molecules; machine-learned potential)

product, barrier, reaction energy (eV)

Start: Fc1ccc(CCl)cc1.c1ccoc1
F[C@]12C=C[C@](CCl)(C=C1)[C@@H]1C=CO[C@@H]12	1.74 ± 0.04	0.59 ± 0.04  ([4+2] cycloaddition)
F[C@]12C=C[C@](CCl)(C=C1)[C@@H]1OC=C[C@@H]12	1.75 ± 0.04	0.53 ± 0.04  ([4+2] cycloaddition)
FC1=C[C@@H]2C(CCl)=C[C@H]1[C@H]1C=CO[C@H]12	1.75 ± 0.04	0.57 ± 0.04  ([4+2] cycloaddition)
FC1=C[C@@H]2C(CCl)=C[C@H]1[C@H]1OC=C[C@H]12	1.82 ± 0.04	0.59 ± 0.04  ([4+2] cycloaddition)
FC1=C[C@@H]([C@@H]2C=COC2)/C(=C\Cl)C=C1	2.27 ± 0.10	0.98 ± 0.04  (addition)

Start: ClCc1ccccc1.c1ccoc1
ClC[C@]12C=C[C@H](C=C1)[C@@H]1OC=C[C@@H]12	1.77 ± 0.04	0.61 ± 0.04  ([4+2] cycloaddition)
ClC[C@@]12C=CC=C[C@@H]1[C@@H]1C=C[C@H]2O1	1.78 ± 0.04	0.82 ± 0.04  ([4+2] cycloaddition)
ClCC1=C[C@@H]2C=C[C@H]1[C@H]1OC=C[C@@H]21	1.78 ± 0.04	0.59 ± 0.04  ([4+2] cycloaddition)
ClCC1=C[C@@H]2C=C[C@H]1[C@H]1C=CO[C@@H]21	1.80 ± 0.04	0.56 ± 0.04  ([4+2] cycloaddition)
Cl/C=C1\C=CC=C[C@@H]1[C@H]1C=COC1	2.25 ± 0.04	1.02 ± 0.04  (addition)
ClCC1(c2ccco2)C=CCC=C1	2.58 ± 0.04	0.37 ± 0.04  (addition)